Lowest calculated barriers found (gas phase, electronic energies; products apart; from a machine-learned potential, ±0.03 eV)

**CO[C@H](O)B(C)C[C@@H](N)[SiH3]**
→ CO[C@H](O)/[B-](C)=C\[C@@H]([NH3+])[SiH3]: activation energy 2.04 eV   ΔE = +1.26 eV  ([1,3] hydrogen shift)
→ C=O.CB(CO)CC(N)[SiH3]: activation energy 2.05 eV   ΔE = +0.86 eV  (loss of formaldehyde)